Calculated reaction path (gas phase, electronic energies; ±0.7 kcal/mol)

C#C[C@]1(C)C[C@@H]2CC[C@@]21F → C=C=C(C)CC1CC=C1F

Reactant (Å):
C 2.359 -0.287 1.593
C 1.469 0.189 0.933
C 0.380 0.751 0.144
C 0.735 2.144 -0.361
C -1.027 0.680 0.827
C -1.505 -0.332 -0.224
C -1.083 -1.795 0.087
C 0.120 -1.676 -0.888
C -0.160 -0.189 -0.990
F -0.058 0.356 -2.245
H 3.146 -0.702 2.172
H 1.641 2.117 -0.964
H 0.899 2.805 0.488
H -0.074 2.541 -0.970
H -1.532 1.643 0.766
H -1.032 0.332 1.857
H -2.471 -0.189 -0.695
H -1.814 -2.551 -0.187
H -0.793 -1.939 1.126
H -0.095 -2.150 -1.844
H 1.103 -1.977 -0.532

Transition state (Å), 50 kcal/mol above it:
C -0.716 -0.158 2.232
C -0.647 -0.956 1.249
C -0.458 -1.021 -0.106
C -1.526 -1.598 -0.997
C 0.976 -1.006 -0.663
C 1.083 0.500 -0.866
C 1.411 1.353 0.407
C -0.070 1.762 0.516
C -0.347 0.974 -0.614
F -1.330 1.173 -1.508
H -0.772 -0.171 3.303
H -2.518 -1.383 -0.608
H -1.404 -2.680 -1.063
H -1.448 -1.190 -2.004
H 1.714 -1.416 0.023
H 1.029 -1.562 -1.599
H 1.595 0.848 -1.763
H 1.797 0.783 1.250
H 2.078 2.181 0.178
H -0.456 2.751 0.723
H -0.555 1.013 1.594

Product (Å), at 0 kcal/mol:
C -0.293 -1.036 2.819
C -0.352 -1.057 1.510
C -0.406 -1.079 0.202
C -1.703 -1.321 -0.525
C 0.839 -0.872 -0.631
C 1.075 0.576 -1.060
C 1.127 1.655 0.077
C -0.065 2.324 -0.591
C -0.083 1.396 -1.544
F -0.847 1.205 -2.619
H -0.117 -1.940 3.387
H -2.532 -1.420 0.171
H -1.632 -2.235 -1.116
H -1.923 -0.506 -1.215
H 1.716 -1.206 -0.076
H 0.765 -1.496 -1.525
H 1.943 0.623 -1.719
H 0.936 1.245 1.067
H 2.045 2.242 0.081
H -0.636 3.212 -0.378
H -0.423 -0.113 3.367

Bond lengths, start to saddle to product (Å; atoms in order): C3-C9 1.57, 2.06, 3.05; C8-H21 1.09, 1.40, 4.66; C1-H21 2.99, 1.34, 1.08


C/C=C(\C)CC(S)(Cl)SC → C/C=C(\C)CC(=S)SC.Cl (loss of hydrogen chloride)

Reactant (Å):
C -0.375 -1.548 2.530
C 0.036 -1.245 1.124
C 0.578 -0.114 0.648
C 0.905 1.077 1.499
C 0.943 -0.070 -0.816
C 0.295 1.037 -1.668
S 1.007 2.687 -1.428
Cl 0.568 0.542 -3.399
S -1.462 1.302 -1.354
C -2.108 -0.343 -1.673
H 0.158 -2.423 2.904
H -1.439 -1.787 2.569
H -0.196 -0.724 3.213
H -0.128 -2.053 0.417
H 1.917 1.428 1.293
H 0.235 1.908 1.283
H 0.834 0.847 2.559
H 0.670 -1.022 -1.272
H 2.025 0.036 -0.938
H 2.256 2.307 -1.726
H -3.191 -0.247 -1.619
H -1.827 -0.666 -2.672
H -1.772 -1.052 -0.923

Transition state (Å), 27 kcal/mol above it:
C -0.331 -1.699 2.510
C -0.018 -1.289 1.105
C 0.523 -0.136 0.691
C 0.939 0.987 1.595
C 0.817 0.035 -0.791
C 0.149 1.269 -1.333
S 0.968 2.806 -1.336
Cl 1.424 0.784 -3.636
S -1.490 1.393 -1.613
C -2.096 -0.298 -1.579
H 0.241 -2.586 2.784
H -1.386 -1.964 2.601
H -0.119 -0.920 3.235
H -0.238 -2.036 0.348
H 1.954 1.306 1.354
H 0.300 1.863 1.465
H 0.908 0.700 2.640
H 0.491 -0.841 -1.346
H 1.886 0.157 -0.960
H 1.692 2.188 -2.413
H -3.156 -0.235 -1.811
H -1.583 -0.861 -2.356
H -1.947 -0.745 -0.602

Product (Å), at -3 kcal/mol:
C -0.158 -1.981 2.168
C -0.093 -1.433 0.776
C 0.374 -0.238 0.397
C 0.942 0.794 1.325
C 0.425 0.103 -1.080
C -0.170 1.456 -1.395
S 0.750 2.797 -1.619
Cl 4.047 1.458 -1.289
S -1.878 1.661 -1.501
C -2.583 0.014 -1.288
H 0.535 -2.813 2.289
H -1.157 -2.367 2.378
H 0.075 -1.234 2.921
H -0.445 -2.102 -0.003
H 1.938 1.094 0.992
H 0.329 1.697 1.333
H 1.022 0.427 2.344
H -0.086 -0.671 -1.653
H 1.465 0.133 -1.404
H 2.853 1.971 -1.402
H -3.660 0.168 -1.273
H -2.328 -0.634 -2.121
H -2.267 -0.423 -0.346

Bond lengths, start to saddle to product (Å; atoms in order): C6-Cl8 1.82, 2.68, 4.22; S7-H20 1.34, 1.44, 2.27; Cl8-H20 2.96, 1.88, 1.30


N=CN=C(O)O → N/C=N\C(=O)O ([1,5] hydrogen shift)

Reactant (Å):
N -0.805 -1.421 -0.539
C 0.353 -1.195 -0.023
N 0.806 0.047 0.343
C -0.002 1.050 0.149
O -1.198 1.033 -0.353
O 0.391 2.268 0.486
H -0.959 -2.399 -0.742
H 1.067 -1.994 0.162
H -1.376 0.052 -0.567
H 1.281 2.169 0.843

Transition state (Å), 1 kcal/mol above it:
N -0.687 -1.392 -0.446
C 0.290 -1.149 0.370
N 0.758 0.097 0.623
C 0.140 1.070 -0.031
O -0.826 0.955 -0.853
O 0.557 2.311 0.178
H -0.943 -2.361 -0.550
H 0.794 -1.948 0.905
H -1.009 -0.164 -0.875
H 1.281 2.242 0.812

Product (Å), at -11 kcal/mol:
N -0.689 -1.425 -0.444
C 0.300 -1.048 0.366
N 0.737 0.154 0.599
C 0.113 1.201 -0.070
O -0.807 1.149 -0.861
O 0.653 2.385 0.252
H -0.924 -2.394 -0.529
H 0.795 -1.855 0.893
H -1.180 -0.704 -0.956
H 1.356 2.197 0.884

Changing bonds at start, saddle and product (Å; atoms numbered as listed): O5-H9 1.02, 1.13, 1.89; N1-H9 1.58, 1.34, 1.01